Calculated barriers (gas phase, electronic energies; relative to separate molecules; closed-shell steps only; from a machine-learned potential)

From S=C=C1ON2OC=C12

| product | barrier (kcal/mol) |
|---|---|
| O=CC1=NOC1=C=S | 1 ± 1 |

---

From C[C@H]1N[C@@H]1[C@@H]([SiH3])N(C)N

| product | barrier (kcal/mol) |
|---|---|
| C/N=C/[C@H]1N[C@@H]1C.N[SiH3] | 41 ± 1 |
| C/C=[NH+]/[CH-]C([SiH3])N(C)N | 54 ± 1 |
| C=C[C@H](N)[C@@H]([SiH3])N(C)N | 72 ± 1 |
| C[C@H]1N[C@@H]1C[SiH2]N(C)N | 73 ± 1 |

---

From OC1=C=CSCN1

| product | barrier (kcal/mol) |
|---|---|
| O=C1C=CSCN1 | 16 ± 1 |
| C#CC(=N)O.C=S | 36 ± 1 |
| C=N.OC#CC=S | 48 ± 1 |
| C#CC(=O)NCS | 51 ± 1 |

---

From C/C=C(/C)C1=C(C)CN1C

| product | barrier (kcal/mol) |
|---|---|
| C=C(C)C(=N/C)/C(C)=C\C | 32 ± 1 |
| C=C/C(C)=C1\C(C)CN1C | 38 ± 1 |
| C=NCC(C)=C=C(C)CC | 57 ± 1 |
| C.C/C=C(/C)C1=NC=C1C | 82 ± 2 |

---

From C=NOC1[BH-](CC)[S+]1C

| product | barrier (kcal/mol) |
|---|---|
| C=NOC[BH-](CC)[S+]=C | 46 ± 1 |

---

From ClC1C[SiH2]C1.N#CC1C[SiH2]1

| product | barrier (kcal/mol) |
|---|---|
| Cl[C@@H]1C[Si@@H](/N=C/[C@H]2C[SiH2]2)C1 | 44 ± 1 |
| N#CCC[SiH2][C@H]1[SiH2]C[C@@H]1Cl | 50 ± 1 |
| N#C[C@H]1C[SiH2]C[C@@H](Cl)[SiH2]C1 | 89 ± 2 |

---

From CNSC[C@](O)(F)[C@H](C)C=O

| product | barrier (kcal/mol) |
|---|---|
| CNSCC(=O)C(C)C=O.F | 48 ± 1 |
| CNSC/C(O)=C(\C)C=O.F | 51 ± 1 |
| CNSCC(O)(F)/C(C)=C/O | 75 ± 1 |
| CNS/C=C(/F)C(C)C=O.O | 77 ± 1 |
| C=CC(O)(F)CSNC.C=O | 82 ± 1 |
| CC(C=O)C(=O)F.CNSC | 88 ± 1 |

---

From C=C(CCl)C(=C)C(C)C

| product | barrier (kcal/mol) |
|---|---|
| CC(C)C1=C(CCl)CC1 | 41 ± 1 |
| C=C1[C@H](Cl)[C@]1(C)C(C)C | 70 ± 2 |

---

From CC1CCC=N1.COC1(N)OS1

| product | barrier (kcal/mol) |
|---|---|
| CC1CCC=[N+]1[S-].COC(N)=O | 29 ± 1 |

---

From CC1=C(C)CC(N)=C1

| product | barrier (kcal/mol) |
|---|---|
| CC1=CC(N)=CC1C | 35 ± 1 |
| CC1=CC(N)C=C1C | 35 ± 1 |
| Cc1cc([NH3+])[cH-]c1C | 72 ± 1 |
| CC1=CC(=N)CC1C | 82 ± 1 |

---

From C=NC/C(=C(\C)Cl)C(C)(C)C

| product | barrier (kcal/mol) |
|---|---|
| C=C(Cl)C1(C(C)(C)C)CN1C | 46 ± 1 |
| C=C(Cl)C1(C(C)(C)C)CNC1 | 54 ± 2 |
| C=C=C(CN=C)C(C)(C)C.Cl | 62 ± 1 |
| C=[NH+][CH-]/C(=C(\C)Cl)C(C)(C)C | 64 ± 1 |

---

From C/C=C(/CF)C(N)O

| product | barrier (kcal/mol) |
|---|---|
| C/C=C(\C=O)CF.N | 38 ± 1 |
| C=C/C(=C/O)CF.N | 49 ± 1 |
| C/C=C(\C=N)CF.O | 50 ± 1 |
| CC(O)/C(=C\N)CF | 63 ± 1 |
| CC[C@]1(CF)O[C@H]1N | 70 ± 1 |
| CC(N)/C(=C/O)CF | 72 ± 1 |